Easiest reactions found, calculated (gas phase, no zero-point energy; products apart; closed-shell steps only; machine-learned potential)

# CS(=O)C(C)(N)O

| product | barrier (eV) | reaction energy (eV) |
|---|---|---|
| CC(N)=O.CSO | 0.35 ± 0.02 | -0.17 ± 0.02 |
| CC(=O)S(C)=O.N | 1.64 ± 0.02 | +0.53 ± 0.02 |
| [CH2-][S+](O)C(C)(N)O | 2.26 ± 0.02 | +1.20 ± 0.02 |
| CC(=N)S(C)=O.O | 2.59 ± 0.02 | +0.58 ± 0.02 |

# C/C=C(\C)C(SP)[Si](C)(C)N

| product | barrier (eV) | reaction energy (eV) |
|---|---|---|
| C/C=C(\C)[C@@H](C)[Si@](C)(N)SP | 2.68 ± 0.03 | -0.66 ± 0.03 |
| C=C/C(C)=C\[Si](C)(C)N.PS | 2.70 ± 0.09 | +0.95 ± 0.03 |
| C/C=C(\C)CSP.C[Si](C)=N | 3.53 ± 0.03 | +2.27 ± 0.03 |
| C[C@@H]1[C@@H](C)N[Si](C)(C)[C@H]1SP | 3.53 ± 0.03 | -0.33 ± 0.03 |
| C.C/C=C(\C)C(SP)[Si](C)=N | 3.55 ± 0.03 | +2.19 ± 0.03 |
| C=C/C(C)=C\SP.C[SiH](C)N | 3.72 ± 0.03 | +1.37 ± 0.03 |

# C=C[C@@H]1C[C@@]1(C)C(=O)C=O

| product | barrier (eV) | reaction energy (eV) |
|---|---|---|
| C=C(C/C=C\C)C(=O)C=O | 1.37 ± 0.02 | -0.22 ± 0.02 |
| C=CC(=C)/C(C)=C(\O)C=O | 2.43 ± 0.09 | -0.22 ± 0.02 |

# CC1CCNC=C1S

| product | barrier (eV) | reaction energy (eV) |
|---|---|---|
| C[C@@H]1CCN[C@@H]2S[C@H]12 | 1.87 ± 0.02 | +0.11 ± 0.02 |
| CC1CCNCC1=S | 2.63 ± 0.03 | +0.17 ± 0.02 |
| C=CC(C)/C(S)=C\N | 3.53 ± 0.02 | +0.76 ± 0.02 |
| CC1CCN=CC1=S.[H][H] | 3.69 ± 0.02 | +1.31 ± 0.02 |
| C=N/C=C(/S)C(C)C | 4.69 ± 0.02 | +0.79 ± 0.02 |

# CCC(C=O)(ON)[SiH2]S

| product | barrier (eV) | reaction energy (eV) |
|---|---|---|
| CC/C(=C/O)ON.[SiH2]=S | 1.04 ± 0.03 | +1.39 ± 0.03 |

# CCSSC(SC)C(C)C

| product | barrier (eV) | reaction energy (eV) |
|---|---|---|
| CCSS.CSC=C(C)C | 2.61 ± 0.09 | +0.99 ± 0.03 |
| CCSSC=C(C)C.CS | 3.09 ± 0.09 | +0.92 ± 0.03 |
| CCS.CSC(=S)C(C)C | 3.18 ± 0.09 | +0.77 ± 0.03 |
| CCSS[C@@H](C)[C@@H](C)SC | 3.74 ± 0.03 | +0.08 ± 0.03 |

# CCC[C@@]1(C)OC=N[C@H]1N

| product | barrier (eV) | reaction energy (eV) |
|---|---|---|
| C=C(CCC)C(N)/N=C\O | 2.60 ± 0.03 | +0.67 ± 0.03 |
| CCCC(C)/C(N)=N\C=O | 2.61 ± 0.03 | -0.24 ± 0.03 |
| CCCC(C)(C=N)OC=N | 2.67 ± 0.03 | +0.68 ± 0.03 |
| CC/C=C(\C)C(N)NC=O | 3.10 ± 0.03 | +0.08 ± 0.03 |
| C=C(CCC)C(N)NC=O | 3.35 ± 0.03 | +0.18 ± 0.03 |
| C[C@H]1C[C@@]2(C)O[C@@H]1N[C@H]2N | 4.07 ± 0.03 | +0.05 ± 0.03 |
| CCCC(C)O/C=N\C=N | 4.20 ± 0.03 | +0.75 ± 0.03 |

# NC(O)C[N+](=O)[O-]

| product | barrier (eV) | reaction energy (eV) |
|---|---|---|
| C=[N+]([O-])O.NC=O | 1.39 ± 0.02 | +0.65 ± 0.02 |
| C=[N+]([O-])O.N=CO | 1.92 ± 0.02 | +1.12 ± 0.02 |
| N=CC[N+](=O)[O-].O | 2.53 ± 0.02 | +0.69 ± 0.02 |
| C=C(N)O.O=NO | 2.59 ± 0.02 | +0.56 ± 0.02 |
| NC(O)CON=O | 2.81 ± 0.02 | +0.07 ± 0.02 |
| NC(O)/C=[N+](\[O-])O | 2.89 ± 0.02 | +0.50 ± 0.02 |